Isomers by computed energy, kcal/mol (gas phase, no zero-point energy; best shapes found; machine-learned potential, ±0.4 kcal/mol)

| isomer | energy |
|---|---|
| C=C(CC)C(=C)C(C)=O | 0.0 |
| C=C(CC=O)/C(C)=C/C | 2.2 |
| C=C1CCOC(C)C1=C | 2.8 |
| C=C1CCO[C@H]2C[C@@]12C | 12.5 |
| C=CC(=C)C(=C)C(C)O | 14.1 |
| C=CC(=C)C(=C)CCO | 16.4 |
| C=C1[C@@]2(C)CCO[C@@]12C | 21.8 |
| C=C=C(C)CCOC=C | 33.5 |

---

| isomer | energy |
|---|---|
| C/N=C/C(C)OC | 0.0 |
| CN/C(C)=C\OC | 3.1 |
| CN/C=C(/C)OC | 3.5 |
| CN[C@H]1C[C@H]1OC | 18.0 |